Hydrogen transfer between molecules, calculated (gas phase, no zero-point energy; relative to the pair in contact; products in contact; ±0.6 kcal/mol)

(reaction energy, barrier; kcal/mol)
BrC1CS1.C[O-] | BrC1[CH-]S1.CO | -2 | 1
C[O-].N#CCC1CS1 | CO.N#CC[C-]1CS1 | -2 | 1
C=C[O-].O=[N+]([O-])C1CS1 | C=CO.[O-][N+]([O-])=C1CS1 | +1 | 3
Clc1ccc(C2CS2)cc1.[OH-] | Clc1ccc([C-]2CS2)cc1.O | -2 | 5
C1O[C@@H]1[C@@H]1CS1.C[O-] | CO.[CH-]1S[C@@H]1[C@@H]1CO1 | +5 | 6
C1CC(C2CS2)C1.C[O-] | CO.[CH-]1SC1C1CCC1 | +6 | 6
CC(C)(C)C1CS1.[OH-] | CC(C)(C)C1[CH-]S1.O | +5 | 8
C[O-].Clc1ccc(C2CS2)cc1 | CO.Clc1[c-]cc(C2CS2)cc1 | +9 | 12
CP(C)C1CS1.[CH2-]C#N | CC#N.CP(C)[C-]1CS1 | +5 | 13
[CH2-]C#N.[SiH3]C1CS1 | CC#N.[SiH3]C1[CH-]S1 | +11 | 17
COc1ccc(C2CS2)cc1.[CH2-]C#N | CC#N.COc1ccc(C2[CH-]S2)cc1 | +11 | 18
C=[NH2+].c1coc(C2CS2)c1 | C1=C[O+]=C(C2CS2)C1.C=N | +17 | 18
NC(=O)C1CS1.[NH4+] | N.[NH3+]C(=O)C1CS1 | +19 | 20
FCC1CS1.[CH2-]C#N | CC#N.FCC1[CH-]S1 | +15 | 23
CN(C)C1CS1.[CH2-]C#N | CC#N.[CH2-]N(C)C1CS1 | +32 | 34